Computed activation energies (gas phase, electronic energies; relative to separate molecules; closed-shell steps only; from a machine-learned potential)

product, barrier (kJ/mol)

From O=C(F)SN1C=C1
FC(=S)OC1C=N1	41 ± 2
FC1C=N1.O=C=S	96 ± 2
O=C(F)SC1C=N1	97 ± 2
From C[C@@H]1[C@H](N)[C@@H]1[C@@H](Br)C#N
C[C@@H](Br)[C@H](N)/C=C\C#N	226 ± 9
C[C@@H]1[C@@H]2NC(=N)[C@H](Br)[C@H]12	282 ± 3
From CCC(C)N(C)C=N
C/C=C/C.C/N=C/N	228 ± 2
C/N=C\N.C=CCC	255 ± 2
C/N=C/N.C=CCC	260 ± 2
C/C=C/C.C/N=C\N	264 ± 2
CCC(C)N/C=N/C	301 ± 2
C=CCC.CNC=N	333 ± 2
CCC(C)NC.[C-]#[NH+]	391 ± 2
C/C=N/C.CCC=N	444 ± 3
C/C=N/C.C=C.C=N	455 ± 2
From N#CC1=NCC1=O.SN1CC=CC1
N=C(C1=NCC1=O)C1C=CN(S)C1	145 ± 4
O=C1CN=C=C=N[C@@H]2CN(S)C[C@H]12	230 ± 4
From CCC/C(CN)=N/CN
C=N/C(=C/N)CCC.N	182 ± 3
[CH2-][NH2+]/C(CCC)=N\CN	270 ± 3
From COCC(O)CBr
Br.COCC(C)=O	224 ± 2
Br.C=C(O)COC	266 ± 2
COC/C=C/Br.O	309 ± 2
CO/C=C\CBr.O	322 ± 2
CBr.COCC=O	393 ± 2
COC.O=CCBr	429 ± 2
From CC1=C(N)CSCC=C1CN
C=N.CC1=C(N)CSCC=C1	445 ± 3
From CC[SiH](F)CN
CC[Si-](F)C[NH3+]	249 ± 2
CC[SiH]1CN1.F	298 ± 2
CC[Si](C)(N)F	302 ± 2
CCC[SiH](N)F	322 ± 2
CC.F[SiH]1CN1	335 ± 2
C=C.NC[SiH2]F	354 ± 2
CC/[SiH]=C/N.F	369 ± 2
C/C=[SiH]/CN.F	371 ± 2
CN.F[SiH]1CC1	416 ± 2